Calculated reactions, lowest barriers found (electronic energies, gas phase; reactants and products apart; closed-shell steps only)

reaction, barrier, reaction energy (kcal/mol)
C#CC(N)(S)C=C >> C#CC([NH3+])([S-])C=C  30.9 ± 0.5  20.7 ± 0.5
C#CC(N)(S)C=C >> C#CC(=N)C=C.S  34.5 ± 0.5  8.4 ± 0.5
C#CC(N)(S)C=C >> C=CC(N)=C=CS  39.7 ± 0.6  -10.0 ± 0.5
C#CC(N)(S)C=C >> C#C[C@@]1(N)S[C@@H]1C  58.9 ± 2.1  -8.3 ± 0.5
C#CC(N)(S)C=C >> C=CC1(N)SC1=C  60.2 ± 0.5  -18.8 ± 0.5
C#CC(N)(S)C=C >> C#C.C=CC(N)=S  63.2 ± 0.5  2.4 ± 0.5
C#CC(N)(S)C=C >> C#C.C=C=C(N)S  67.2 ± 0.5  33.8 ± 0.5
C#CC(N)(S)C=C >> C#C.C=CC(=N)S  70.0 ± 0.5  13.1 ± 0.5
C#CC(N)(S)C=C >> C#CC(N)=S.C=C  72.8 ± 0.6  5.1 ± 0.5
CC[SiH2]C(C)(F)CCN=N >> CC[Si@@H](F)[C@H](C)CCN=N  39.4 ± 0.7  -53.2 ± 0.7
CC[SiH2]C(C)(F)CCN=N >> CC[SiH2]C(C)(F)C/C=N/N  64.2 ± 0.7  -6.6 ± 0.7
CC[SiH2]C(C)(F)CCN=N >> CC/[SiH]=C(\C)CCN=N.F  71.1 ± 0.7  30.9 ± 0.7
CC#CSC1(Cl)CC1 >> C=C(Cl)CC(C)=C=S  51.6 ± 0.6  -22.7 ± 0.6
CC#CSC1(Cl)CC1 >> CC#CSC1=CC1.Cl  59.1 ± 0.6  39.8 ± 0.6
CC#CSC1(Cl)CC1 >> CC=C=S.ClC1=CC1  60.9 ± 0.6  38.8 ± 0.6
CC#CSC1(Cl)CC1 >> C[C@@H]1[C]S[C@@]2(Cl)C[C@@H]12  62.2 ± 0.6  10.1 ± 0.6
CC#CSC1(Cl)CC1 >> CC#CS/C(Cl)=C\C  66.5 ± 2.1  -7.8 ± 0.6
CC#CSC1(Cl)CC1 >> C=CC(Cl)SC#CC  66.5 ± 0.6  -5.5 ± 0.6
CNCNCO.O=CCC1=NC1 >> CNCN(CO)C(O)CC1=NC1  28.1 ± 0.9  -21.2 ± 0.8
CNCNCO.O=CCC1=NC1 >> [CH2-]/N=C(/CC=O)[NH+](C)CNCO  48.4 ± 0.9  7.1 ± 0.9
CNCNCO.O=CCC1=NC1 >> C[NH+]1CN(CO)NC[C-]1CC=O  97.8 ± 0.9  18.2 ± 0.9
CN/C(Cl)=C(\Cl)C(C)O >> CN=C=C(Cl)C(C)O.Cl  34.5 ± 0.6  23.5 ± 0.6
CN/C(Cl)=C(\Cl)C(C)O >> C/C=C(/Cl)C(O)(Cl)NC  65.9 ± 0.6  -0.9 ± 0.6
CN/C(Cl)=C(\Cl)C(C)O >> CN[C@@H](Cl)[C@@]1(Cl)O[C@H]1C  80.4 ± 0.6  12.1 ± 0.6
CN/C(Cl)=C(\Cl)C(C)O >> CN/C(Cl)=C(/O)C(C)Cl  82.3 ± 0.7  -5.2 ± 0.6
CP(CP)C(C)(C)F >> CC(C)=P(C)(F)CP  56.8 ± 0.6  -0.9 ± 0.6
CP(CP)C(C)(C)F >> C=C(C)P(C)CP.F  57.4 ± 0.6  14.7 ± 0.6
CP(CP)C(C)(C)F >> CC(C)P(C)CPF  87.5 ± 2.1  -20.1 ± 0.6